Computed barriers and reaction energies (gas phase, no zero-point energy; relative to the pair in contact; products in contact)

N=C[NH2:1].[O-][N+]([O-])=[CH2:2]>>N=C[NH-:1].O=[N+]([O-])[CH3:2]
broken N1–H3; formed H3–C2
activation energy 0.77 ± 0.02 eV   energy change 0.60 ± 0.02 eV

N[CH:1]=[NH:2].[O-][N+:4](=[CH2:3])[O-:5]>>N[CH:1]([NH2:2])[OH:5].[O-][N+:4]#[C-:3]
broken C3–H6, C3–H7, N4–O5; formed C1–O5, N2–H7, O5–H6
activation energy 3.29 ± 0.02 eV   energy change -0.89 ± 0.02 eV

---

[CH2:4]=[NH:5].[NH+](=[CH2:1])[CH2:2][SiH3:3]>>[NH+]([CH2:1][CH2:4][NH:5][SiH3:3])=[CH2:2]
broken C2–Si3; formed C1–C4, Si3–N5
activation energy 1.08 ± 0.02 eV   energy change -1.21 ± 0.02 eV

[CH2:3]=[NH:4].[SiH3][CH2:2][NH+]=[CH2:1]>>[SiH3]/[CH:2]=[NH+]/[CH2:1][CH2:3][NH2:4]
broken C2–H5; formed C1–C3, H5–N4
activation energy 1.28 ± 0.02 eV   energy change -0.96 ± 0.02 eV

C=[NH+]C[SiH3:1].[CH2:2]=[NH:3]>>C=[NH+]C[SiH2:1][NH:3][CH3:2]
broken Si1–H4; formed Si1–N3, H4–C2
activation energy 1.73 ± 0.02 eV   energy change -1.51 ± 0.02 eV

N=[CH2:3].[SiH3]C[NH+:2]=[CH2:1]>>[NH+]#[C-:3].[SiH3]C[NH2+:2][CH3:1]
broken C3–H4, C3–H5; formed C1–H5, N2–H4
activation energy 1.93 ± 0.02 eV   energy change -0.36 ± 0.02 eV

C=[NH+]C[SiH3:1].C=[NH:2]>>C=[NH+]C[SiH2:1][N:2]=C.[H:3][H:4]
broken Si1–H3, N2–H4; formed Si1–N2, H3–H4
activation energy 2.09 ± 0.02 eV   energy change 0.02 ± 0.02 eV

---

C=[N+]([O-])[O-].COC(=O)[CH2:1][O:2][O:3]C>>C=[N+]([O-])[O-].COC(=O)[CH:1]=[O:2].C[OH:3]
broken C1–H4, O2–O3; formed O3–H4
activation energy 0.98 ± 0.04 eV   energy change -2.60 ± 0.04 eV

C=[N+]([O-])[O-].COC(=O)C[O:1][O:2][CH3:3]>>C=[N+]([O-])[O-].COC(=O)C[OH:1].[O:2]=[CH2:3]
broken O1–O2, C3–H4; formed O1–H4
activation energy 1.38 ± 0.04 eV   energy change -2.76 ± 0.04 eV

COOC[C:1](OC)=[O:2].[O-][N+:4](=[CH2:3])[O-:5]>>COOC[C:1](OC)([O:2][CH2:3][N:4]=O)[O-:5]
broken N4–O5; formed C1–O5, O2–C3
activation energy 1.50 ± 0.04 eV   energy change -0.19 ± 0.04 eV